Isomers, calculated energies in kcal/mol (electronic energies, gas phase; best shapes found; machine-learned potential)

CCC1(C2NCCCS2)CC1 < C=NC(SCC)C1(CC)CC1 < C=CCSC(N)C1(CC)CC1
0.0, 17.4 ± 0.8, 18.3 ± 0.8

C=CC(=O)C(C)(O)ON < C=C[C@@]1(O)C[C@@]1(O)ON < C=C[C-]([OH2+])CC(=O)ON
0.0, 28.8 ± 0.6, 63.7 ± 0.7

CC1C=C[SiH2]O1 < C=CO[SiH2]C=C < O=CCCC=[SiH2] < C=C[SiH-]/[O+]=C\C
0.0, 20.7 ± 0.4, 60.7 ± 0.4, 67.2 ± 2.0

C=NCC(C)C(=O)CC#N < C=C=NCN1CC(C)C1=O < C=C=NC/N=C/C(C)C=O < C=NC(=C)OC1=NCC1C < C=C1NCN2CC(C)=C2O1
0.0, 15.0 ± 0.7, 29.9 ± 0.7, 33.8 ± 0.7, 38.1 ± 0.7

CC#C/C(C)=C(/C)C#N < CC#C/N=C(/C)C#CC < CC1=C=C(C)C(C)=C=N1
0.0, 37.2 ± 2.1, 37.6 ± 2.1

C=CCN1CSP(N)C1 < NP1CC=CN(CS)C1 < NP1CCC=[N+](C[S-])C1 < NP1CC=C[NH+](C[S-])C1 < C=CCN(CS)CP=N
0.0, 2.9 ± 0.6, 18.3 ± 0.6, 31.7 ± 0.6, 41.9 ± 0.6

COc1nn(C)cc1C=S < COC1=NN(C)CC1=C=S < COC1[N-]N(C)C=C1C#[S+] < C/N=N/C(OC)=C1\CC1=S
0.0, 32.6 ± 0.7, 52.7 ± 0.7, 73.4 ± 0.7

CNC1OC(=O)C(N)=C1Cl < CN/C=C(\Cl)C(=N)C(=O)O < C/N=C/OC(=O)/C(N)=C/Cl < CNC(=O)C(Cl)C(N)=C=O
0.0, 10.8 ± 0.7, 16.4 ± 0.7, 18.7 ± 0.7

S=C=CC#CCl < ClC#CC1=CS1 < ClC1=C=C=CS1
0.0, 28.5 ± 0.4, 31.9 ± 0.5

CC(=O)c1cccc(P(C)(C)=O)c1 < CP(C)(=O)c1cccc(CC=O)c1 < CP(C)(=O)c1cccc(C2CO2)c1
0.0, 8.8 ± 0.9, 29.8 ± 0.9